[1,3] hydrogen shift, calculated (gas phase, electronic energies; closed-shell steps only; from a machine-learned potential, ±2 kJ/mol)

reaction energy in kJ/mol
CC([O-])(F)CC#N → CC(O)(F)[CH-]C#N: +63
C=C(S)N=C=CCO → C=C([S-])[NH+]=C=CCO: +97
CC(O)(O)C(F)C(N)=S → CC(O)(O)C(F)C(=N)S: +67
CN/C(S)=C(/C)C#CO → CNC(=S)C(C)C#CO: -67
C=C(C)C(=S)P(CO)C(N)=O → C=C(C)C(=S)P(CO)C(=N)O: +54
C=C=C(N)C(C)CN → C=CC(=N)C(C)CN: -66
S=C=C1COCS1 → S=CC1=COCS1: -51
C=C(N)OC(C)(F)F → CC(=N)OC(C)(F)F: -44
C[C@@]1(N)CNC[C@@H]1N → C[C@@]1(N)CN[CH-][C@@H]1[NH3+]: +286
C=CCC(=C)B(C)CC → C=C(/C=C\C)B(C)CC: -14